Computed reactions, easiest found (gas phase, electronic energies; reactants and products apart; ±0.6 kcal/mol)

reactant: C/C=C/C.O=[O+][O-]
product: C[C@H]1OOO[C@@H]1C
reaction energy: -59 kcal/mol
barrier: 2 kcal/mol

reactant: CC#C/C=C/C.FB(F)F
product: CC#C[C@H](B(F)F)[C@H](C)F
reaction energy: 19 kcal/mol
barrier: 36 kcal/mol

reactant: CC#C/C=C/C.FB(F)F
product: CC(=C=CC(C)F)B(F)F
reaction energy: 16 kcal/mol
barrier: 45 kcal/mol

reactant: CC#C/C=C/C.FB(F)F
product: CC(F)=C=CC(C)B(F)F
reaction energy: 25 kcal/mol
barrier: 56 kcal/mol

reactant: CCSC(=C=S)C=N
product: CCSC1=CNC1=S
reaction energy: 12 kcal/mol
barrier: 27 kcal/mol

reactant: CCSC(=C=S)C=N
product: C/C=[S+]\C(C=N)=C\[S-]
reaction energy: 19 kcal/mol
barrier: 44 kcal/mol

reactant: CCSC(=C=S)C=N
product: CC=S.NC=C=C=S
reaction energy: 28 kcal/mol
barrier: 48 kcal/mol

reactant: CCSC(=C=S)C=N
product: C=C.N=CC(=S)C=S
reaction energy: 28 kcal/mol
barrier: 54 kcal/mol

reactant: CCSC(=C=S)C=N
product: N=C[C@]12SCC[C@H]1S2
reaction energy: -18 kcal/mol
barrier: 59 kcal/mol

reactant: CCSC(=C=S)C=N
product: N/C=C1/SCCC1=S
reaction energy: -30 kcal/mol
barrier: 68 kcal/mol